Isomers by computed energy, eV (electronic energies, gas phase; best shapes found; ±0.02 eV)

| isomer | energy |
|---|---|
| N=C1COC/C1=C/O | 0.00 |
| N=C1COCC1C=O | 0.14 |
| NC1=COCC1C=O | 0.26 |
| N#CCOC/C=C/O | 0.63 |
| O[C@@H]1N=C2COC[C@@H]21 | 1.46 |